Loss of water, calculated barrier and reaction energy (gas phase, electronic energies; products apart; closed-shell steps only; ±3 kJ/mol)

barrier, reaction energy in kJ/mol
CC(CS)C(O)O | CC(C=O)CS.O | 195 | 43
CS[C@H](C)[C@H](C)[C@@](C)(N)O | C=C(N)[C@@H](C)[C@@H](C)SC.O | 234 | 55
CC(CS)C(O)O | C[C@H]1CS[C@@H]1O.O | 247 | 61
C=C=C[C@H](C)[C@](O)(CC)[SiH2]C | C=C=CC(C)/C(=C\C)[SiH2]C.O | 265 | 33
CNP[C@H](C)[C@](C)(O)[SiH3] | CNP/C(C)=C(\C)[SiH3].O | 272 | 34
CPC[C@](O)(CCl)[C@H](O)CN | CP/C=C(\CCl)C(O)CN.O | 311 | 73